Computed barriers for different R in [R]CCOC=O (loss of formaldehyde) (gas phase, electronic energies; closed-shell steps only; lowest routes found)

R = 2-hydroxyethyl: O=COCCCCO → C=O.O=CCCCO

barrier, kJ/mol
O=COCCc1ccc(Cl)cc1 → C=O.O=CCc1ccc(Cl)cc1: 316 ± 4
CCCOC=O → C=O.CCC=O: 316 ± 1
CCOC=O → C=O.CC=O: 318 ± 1
CC(C)CCOC=O → C=O.CC(C)CC=O: 319 ± 1
O=COCCCCO → C=O.O=CCCCO: 319 ± 1
COCCOC=O → C=O.COCC=O: 319 ± 1
CP(C)CCOC=O → C=O.CP(C)CC=O: 325 ± 2